Calculated reactions (gas phase, electronic energies; relative to separate molecules; machine-learned potential, ±0.03 eV)

C=C1CPC1C.O=C[SiH2]Cl
- C/C=C1/CPOC([SiH2]Cl)C1: barrier 1.28 eV
- C[C@H]1PC[C@H]1C[Si@H](Cl)C=O: barrier 1.40 eV  (addition)
- C[C@H]1PC[C@@]12C[C@H]2O[SiH2]Cl: barrier 1.52 eV
- CC1=C(COC[SiH2]Cl)CP1: barrier 1.53 eV  (addition)
- CC1PC=C1COC[SiH2]Cl: barrier 1.57 eV  (addition)
- C=C1CP(OC[SiH2]Cl)C1C: barrier 2.02 eV  (addition)